Lowest calculated barriers found (electronic energies, gas phase; products apart; closed-shell steps only; from a machine-learned potential)

reactant: CCN[C@@H](C[C@@H](C)F)OCF
product: CC/N=C/CC(C)F.OCF
barrier: 42.1 ± 0.8 kcal/mol
reaction energy: 17.4 ± 0.8 kcal/mol

reactant: CCN[C@@H](C[C@@H](C)F)OCF
product: CC(C)F.CC/N=C/OCF
barrier: 105.8 ± 0.8 kcal/mol
reaction energy: 16.5 ± 0.8 kcal/mol

reactant: O=CC1(O)C=C1CCO
product: O=C=C(O)/C=C/CCO
barrier: 44.7 ± 2.0 kcal/mol
reaction energy: -13.3 ± 0.4 kcal/mol

reactant: O=CC1(O)C=C1CCO
product: C=C1CC1(O)C=O.C=O
barrier: 46.2 ± 0.4 kcal/mol
reaction energy: 14.8 ± 0.4 kcal/mol

reactant: O=CC1(O)C=C1CCO
product: O/C=C(\O)C=C=CCO
barrier: 53.3 ± 0.4 kcal/mol
reaction energy: -6.6 ± 0.4 kcal/mol

reactant: O=CC1(O)C=C1CCO
product: O.O=CC1=CC/1=C/CO
barrier: 72.9 ± 0.4 kcal/mol
reaction energy: 28.3 ± 0.4 kcal/mol

reactant: C[C@@]1(O)CCCS[C@@H]1N
product: CC(O)(C=N)CCCS
barrier: 56.4 ± 0.6 kcal/mol
reaction energy: 17.0 ± 0.6 kcal/mol

reactant: C[C@@]1(O)CCCS[C@@H]1N
product: CC1=CCCSC1N.O
barrier: 73.3 ± 0.6 kcal/mol
reaction energy: 18.5 ± 0.6 kcal/mol

reactant: C[C@@]1(O)CCCS[C@@H]1N
product: C=CC[C@@](C)(O)[C@@H](N)S
barrier: 84.5 ± 2.1 kcal/mol
reaction energy: 22.1 ± 0.6 kcal/mol

reactant: C[C@@]1(O)CCCS[C@@H]1N
product: CC(=O)CCCSCN
barrier: 88.9 ± 0.6 kcal/mol
reaction energy: 11.4 ± 0.6 kcal/mol

reactant: C[C@@]1(O)CCCS[C@@H]1N
product: CCCSC(N)C(C)=O
barrier: 93.7 ± 0.6 kcal/mol
reaction energy: 9.4 ± 0.6 kcal/mol